Computed activation energies (electronic energies, gas phase; relative to separate molecules; machine-learned potential)

CC[C@H]1N[C@H](F)[C@@]1(N)O
- CC[C@H]1N[C@H](F)C1=O.N: Ea = 39 ± 1 kcal/mol
- CC[C@H]1N=C[C@@]1(N)O.F: Ea = 45 ± 1 kcal/mol
- CCC(NCF)C(N)=O: Ea = 63 ± 1 kcal/mol
- CC[C@H]1N[C@H](F)C1=N.O: Ea = 64 ± 1 kcal/mol
- CCC1NC(F)=C1N.O: Ea = 72 ± 1 kcal/mol
- CC/C=C(/N)O.N=CF: Ea = 73 ± 2 kcal/mol
CC1=C[C]OC1(Br)CCl
- C/C(C=C=O)=C(\Br)CCl: Ea = 15 ± 1 kcal/mol
- Cc1cc(Br)oc1CCl: Ea = 49 ± 2 kcal/mol
C=C1C(C)=C(O)CC1(O)Cl
- C=C1C(=O)CC(O)=C1C.Cl: Ea = 32 ± 1 kcal/mol
- C=C1C(O)=CC(O)=C1C.Cl: Ea = 41 ± 1 kcal/mol
- C=C(O)C(C)C(=C)C(=O)Cl: Ea = 65 ± 1 kcal/mol
- CC1=C(C)C(O)(Cl)C=C1O: Ea = 79 ± 1 kcal/mol
C=C1CC=C1O.S=C(S)C1CC1
- OC1=C2CS[C@](S)(C3CC3)[C@H]1C2: Ea = 23 ± 1 kcal/mol
- OC1=CCC1CSC(S)=C1CC1: Ea = 36 ± 1 kcal/mol
- CC1(SC(S)=C2CC2)CC=C1O: Ea = 37 ± 1 kcal/mol
- OC1=C(C[C@H]2C[C@H]2C(=S)S)CC1: Ea = 70 ± 1 kcal/mol